Isomers by computed energy, kcal/mol (gas phase, electronic energies; best shapes found; ±0.6 kcal/mol)

isomer,energy
CN(C)/C=C(\O)CN,0.0
CN(C)CC1(O)CN1,12.0
C[N+](C)=CC([O-])CN,36.7